Isomers, calculated energies in kcal/mol (gas phase, no zero-point energy; best shapes found; ±0.6 kcal/mol)

CC(C)=C(C#N)C=N  0
C=NC(C#N)=C(C)C  5
C=C(C)C1(C#N)CN1  22

C=CCC(F)/C=C/N  0
N=CCC(F)C1CC1  5
N/C=C/C(F)C1CC1  6
NC[C@@H]1[C@@H](F)[C@H]2C[C@@H]12  15
CC[C@@H]1/C(=C/N)[C@@H]1F  20

C/C=C/OBO  0
C=CC(O)BO  34
C[C@@H]1O[C@H]1BO  40
C[C@H](O)[C@@H]1BO1  57
C/C=[O+]\C=[BH-]\O  73

C#C/N=C/C(C)CC  0
C#CN/C=C(\C)CC  3
CCC1(C)C=[C-][NH+]=C1  18